Calculated barriers for different R in [R]CC(C)(O)[OH2+] (dissociation) (gas phase, no zero-point energy; products in contact; lowest routes found; ±0.4 kcal/mol)

R = methoxycarbonyl: COC(=O)CC(C)(O)[OH2+] → COC(=O)CC(C)=[OH+].O

R,barrier / kcal/mol,reaction energy / kcal/mol
bromo,1.7,-6.8
methoxycarbonyl,1.8,-5.7
methoxy,2.5,-7.7
methylthio,2.3,-8.0
chloro,2.0,-6.6
4-methoxyphenyl,1.2,-1.5
chloromethyl,1.2,-4.6